Isomers, calculated energies in kcal/mol (electronic energies, gas phase; best shapes found; from a machine-learned potential)

| isomer | energy |
|---|---|
| CC(=O)OC(CC(F)(F)F)C(F)(F)F | 0.0 |
| CC(=O)OC(F)(F)C(F)CC(F)(F)F | 8.4 ± 1.0 |
| CC(=O)OC(C(F)(F)F)C(F)(F)CF | 19.0 ± 1.0 |
| C=C(O)OC(CC(F)(F)F)C(F)(F)F | 28.0 ± 1.0 |

| isomer | energy |
|---|---|
| C/C=C1/C(=O)SC1C | 0.0 |
| C[C@H]1C(=O)C(=S)[C@H]1C | 18.5 ± 0.6 |
| C[C@H]1[C@@H](C)[C@]12SC2=O | 29.4 ± 0.6 |
| C[C@H]1[C@@H](C)[C@@]12OC2=S | 50.8 ± 0.6 |

| isomer | energy |
|---|---|
| C=c1s/c(=C\C)oc1=S | 0.0 |
| C=C(SC#CC)C(=O)S | 24.1 ± 0.6 |
| C=C(SC#CC)C(O)=S | 27.0 ± 0.6 |
| CC#CSC1(C)SC1=O | 28.9 ± 0.6 |
| C=C=C(O)SC(C)=C=S | 43.3 ± 0.6 |
| CC1=C2SC(O)=C(C1)S2 | 92.0 ± 0.6 |

| isomer | energy |
|---|---|
| CC1=[O+]CCC1 | 0.0 |
| C/C=C\C(C)=[OH+] | 11.1 ± 0.2 |
| C=CCC(C)=[OH+] | 16.2 ± 0.2 |
| CC1CC(=[OH+])C1 | 25.3 ± 0.2 |
| [CH2+]/C=C\C(C)O | 44.2 ± 0.3 |
| C[C@]12C[C@H]1C[OH+]2 | 52.3 ± 0.2 |

| isomer | energy |
|---|---|
| C=CC#CC1=NOC(=N)OC1 | 0.0 |
| C=CC#C/C(C=O)=N/OC=N | 8.0 ± 0.8 |
| C=CC#C/C(CO)=N/OC#N | 18.5 ± 0.8 |
| C=C=C=C=C1COC(=N)ON1 | 28.6 ± 0.8 |
| N=C1OCC2=C=C=CCN2O1 | 47.8 ± 0.8 |

| isomer | energy |
|---|---|
| CC(=O)OC(CO)CCC#N | 0.0 |
| C[C@]1(O)OC[C@H](CCC#N)O1 | 5.6 ± 0.8 |
| C[C@]1(O)N=C=CC[C@@H](CO)O1 | 52.2 ± 0.8 |